Calculated barriers (gas phase, no zero-point energy; from a machine-learned potential)

C[C@H](C[C@H](N)[SiH3:2])[NH:1]C → C[C@@H]1C[C@H](N)[SiH2:2][N:1]1C.[H:3][H:4] (loss of hydrogen): broken N1-H3, Si2-H4; formed N1-Si2, H3-H4; Ea = 48 ± 1 kcal/mol

CN[C@H](C)C[C@H:1]([NH2:2])[SiH3:3] → CNC(C)C[CH2:1][SiH2:3][NH2:2] (rearrangement): broken C1-N2, Si3-H4; formed C1-H4, N2-Si3; Ea = 70 ± 1 kcal/mol

CN[C@H](C)C[C@H:1]([NH2:2])[SiH3:3] → CNC(C)C[CH:1]=[NH:2].[SiH4:3] (fragmentation): broken C1-Si3, C1-H4, N2-H5; formed C1-H5, Si3-H4; Ea = 113 ± 2 kcal/mol